Calculated reactions, lowest barriers found (gas phase, no zero-point energy; reactants and products apart; closed-shell steps only)

# C=C(C)C(N)=C=C=O
  C=C(C)C(=N)C=C=O   ΔE = -6.2 ± 0.6 kcal/mol   barrier 41.8 ± 0.6 kcal/mol  ([1,3] hydrogen shift)
  CC1=C(N)C(=C=O)C1   ΔE = +9.1 ± 0.6 kcal/mol   barrier 42.6 ± 0.6 kcal/mol  (ring closure (ring of 4))
  CC1(C)C(=N)C1=C=O   ΔE = +20.2 ± 0.6 kcal/mol   barrier 63.4 ± 0.7 kcal/mol
  C=C(C)C(=N)C#CO   ΔE = +25.0 ± 0.6 kcal/mol   barrier 84.9 ± 0.6 kcal/mol  ([1,5] hydrogen shift)
# C#CC(C(=O)O)C(=O)O
  C=C=CC(=O)O.O=C=O   ΔE = -15.1 ± 0.4 kcal/mol   barrier 39.4 ± 0.4 kcal/mol  (loss of carbon dioxide)
  C#CC(C(=O)O)=C(O)O   ΔE = -2.9 ± 0.4 kcal/mol   barrier 59.2 ± 0.4 kcal/mol  ([1,3] hydrogen shift)
  C#CC(=C=O)C(=O)O.O   ΔE = +25.8 ± 0.4 kcal/mol   barrier 63.2 ± 0.4 kcal/mol  (loss of water)
# C/C(N)=C(/N)CCN=N
  CC1(N)C(=N)CCN1N   ΔE = -12.9 ± 0.6 kcal/mol   barrier 33.1 ± 0.6 kcal/mol
  CC1(N)NNCCC1=N   ΔE = -12.4 ± 0.6 kcal/mol   barrier 33.1 ± 0.7 kcal/mol
# FP1CC1.SC1CC=CC1
  FPCCSC1CC=CC1   ΔE = -16.6 ± 0.7 kcal/mol   barrier 66.8 ± 2.1 kcal/mol
# CSC1(C)CCC(=O)C1
  C=C1CCC(=O)C1.CS   ΔE = +25.1 ± 0.6 kcal/mol   barrier 68.2 ± 0.7 kcal/mol  (loss of methanethiol)
  CSC1(C)C=C(O)CC1   ΔE = +10.9 ± 0.6 kcal/mol   barrier 74.2 ± 0.6 kcal/mol  ([1,3] hydrogen shift)
  CSC1(C)CC=C(O)C1   ΔE = +11.9 ± 0.6 kcal/mol   barrier 76.5 ± 0.6 kcal/mol  ([1,3] hydrogen shift)
  C[C@@]12CC[C@@](O)(CS1)C2   ΔE = -2.9 ± 0.6 kcal/mol   barrier 80.4 ± 0.7 kcal/mol
  CC1=CC(=O)CC1.CS   ΔE = +15.6 ± 0.6 kcal/mol   barrier 86.6 ± 0.6 kcal/mol  (loss of methanethiol)
  CSC(C)(C)CC=C=O   ΔE = +21.8 ± 0.6 kcal/mol   barrier 88.6 ± 0.6 kcal/mol
  C=CC(C)(CC=O)SC   ΔE = +25.9 ± 0.6 kcal/mol   barrier 91.7 ± 0.8 kcal/mol
# C/C=C(/O)Br
  Br.CC=C=O   ΔE = +11.1 ± 0.4 kcal/mol   barrier 43.1 ± 0.5 kcal/mol  (loss of hydrogen bromide)
  CCC(=O)Br   ΔE = -20.2 ± 0.3 kcal/mol   barrier 57.4 ± 0.3 kcal/mol  ([1,3] hydrogen shift)
  CC#CBr.O   ΔE = +32.3 ± 0.3 kcal/mol   barrier 84.3 ± 0.3 kcal/mol  (loss of water)
# C=C1COCS/C1=N\O
  C=C(C#[N+][O-])COCS   ΔE = +25.9 ± 0.6 kcal/mol   barrier 48.8 ± 0.7 kcal/mol
  C=C(C)/C(=N/O)SC=O   ΔE = -7.6 ± 0.6 kcal/mol   barrier 53.1 ± 0.7 kcal/mol
  C=C(COC)C(=S)N=O   ΔE = +34.7 ± 2.1 kcal/mol   barrier 81.5 ± 0.7 kcal/mol
# C1=C(C2OCP2)N1
  N=C1CP2COC12   ΔE = -63.3 ± 0.5 kcal/mol   barrier 22.1 ± 2.1 kcal/mol
  C=O.P=CC1=CN1   ΔE = +4.5 ± 0.5 kcal/mol   barrier 40.7 ± 2.1 kcal/mol  (retro-[2+2] cycloaddition)
  PCO/C=C1C=N\1   ΔE = -15.6 ± 0.5 kcal/mol   barrier 41.2 ± 0.5 kcal/mol
  O=CP/C=C1\CN1   ΔE = -49.3 ± 0.5 kcal/mol   barrier 44.8 ± 2.1 kcal/mol
  OC/P=C/C1=CN1   ΔE = -14.2 ± 0.5 kcal/mol   barrier 57.4 ± 0.5 kcal/mol
# CC#CC1CN1CBr
  CC=C=CC/N=C\Br   ΔE = -17.1 ± 0.6 kcal/mol   barrier 33.8 ± 0.6 kcal/mol
  CC=C=CC/N=C/Br   ΔE = -13.5 ± 0.6 kcal/mol   barrier 37.9 ± 0.6 kcal/mol
  C=[N+]([CH-]C#CC)CBr   ΔE = +15.7 ± 0.6 kcal/mol   barrier 44.5 ± 0.6 kcal/mol  (ring opening)
  C=NCC(Br)C#CC   ΔE = -13.2 ± 0.6 kcal/mol   barrier 45.6 ± 0.6 kcal/mol
  CC#CC/C=N/CBr   ΔE = -19.1 ± 0.6 kcal/mol   barrier 50.0 ± 2.1 kcal/mol
  C=C=C=CCNCBr   ΔE = -4.6 ± 0.6 kcal/mol   barrier 62.7 ± 0.6 kcal/mol
  CC#CC(C)/N=C/Br   ΔE = -17.5 ± 0.6 kcal/mol   barrier 68.5 ± 2.1 kcal/mol
  CC#CC1[CH-][NH+]1CBr   ΔE = +52.0 ± 0.6 kcal/mol   barrier 69.5 ± 0.6 kcal/mol  ([1,2] hydrogen shift)
# O=C(O)C(B(O)O)C(=O)O
  O=C(O)/C=C(/O)OB(O)O   ΔE = -2.3 ± 0.7 kcal/mol   barrier 27.2 ± 0.7 kcal/mol  ([1,3] shift of a group)
  O=C=O.OB(O)C=C(O)O   ΔE = +9.7 ± 0.7 kcal/mol   barrier 32.9 ± 0.7 kcal/mol  (loss of carbon dioxide)
  O=C=CC(=O)O.OB(O)O   ΔE = +18.9 ± 0.7 kcal/mol   barrier 39.6 ± 0.7 kcal/mol
  O=C(O)C(B(O)O)=C(O)O   ΔE = +4.6 ± 0.7 kcal/mol   barrier 54.3 ± 0.7 kcal/mol  ([1,3] hydrogen shift)
# C=N[Si](C)(CN(C)C)C(C)=O
  C=C1OCN[Si]1(C)CN(C)C   ΔE = -4.5 ± 0.8 kcal/mol   barrier 52.3 ± 0.8 kcal/mol
  C#N.CC(=O)[SiH](C)CN(C)C   ΔE = +23.6 ± 0.8 kcal/mol   barrier 75.2 ± 0.8 kcal/mol  (loss of hydrogen cyanide)
# CC1=NS[SiH2]CC1=O
  C=C1O[SiH2]SN=C1C   ΔE = -11.5 ± 0.6 kcal/mol   barrier 39.0 ± 0.6 kcal/mol  ([1,3] shift of a group)
  CC1=NS[Si@@H]2C[C@]12O   ΔE = +23.8 ± 0.6 kcal/mol   barrier 57.7 ± 0.6 kcal/mol
  CC1=NS[SiH2]C=C1O   ΔE = +5.3 ± 0.6 kcal/mol   barrier 62.8 ± 0.6 kcal/mol  ([1,3] hydrogen shift)
  C=[SiH]S/N=C(/C)C=O   ΔE = +44.1 ± 0.6 kcal/mol   barrier 66.8 ± 0.6 kcal/mol
  C=C1NS[SiH2]CC1=O   ΔE = +6.2 ± 0.6 kcal/mol   barrier 67.1 ± 0.6 kcal/mol  ([1,3] hydrogen shift)